Lowest calculated barriers found (gas phase, no zero-point energy; reactants and products apart; closed-shell steps only)

product, reaction energy, barrier (kcal/mol)

**CCC#CCC1=[O+][BH2-]1**
BC1C=C=C(CC)O1	27.3 ± 0.6	53.0 ± 0.6

**C=NCCC(=C)C**
CC1=CCNCC1	-17.2 ± 0.5	55.3 ± 0.5
C1CC2(CC2)CN1	-2.7 ± 0.5	74.0 ± 2.1
C1CN2CCC1C2	-17.6 ± 0.5	80.7 ± 0.5
[CH]NCCC(=C)C	35.9 ± 0.5	82.8 ± 0.5

**N#CN1CCN1.O=C=C1C=NC1**
N#CN1CCN1C(=O)C1C=NC1	-39.5 ± 0.9	33.2 ± 0.8
O=C1N=C(N2CCN2)N2C=C1C2	19.2 ± 0.9	37.2 ± 0.9
N=C(C1N=CC1=C=O)N1CCN1	-24.3 ± 0.8	39.8 ± 0.9
N=C(C(=O)C1=CN=C1)N1CCN1	3.5 ± 0.9	57.8 ± 0.8

**C=C(S)[C@@H](C)[C@H](C)Br**
Br.C=CC(C)C(=C)S	23.3 ± 0.6	54.5 ± 0.6
CC(=S)[C@@H](C)[C@H](C)Br	-4.9 ± 0.6	55.2 ± 0.6
C[C@@H]([C@H](C)Br)[C@H]1CS1	-2.8 ± 0.6	58.3 ± 2.1
C/C=C(/C)S.C=CBr	26.2 ± 0.6	60.5 ± 0.6
C#C[C@@H](C)[C@H](C)Br.S	33.8 ± 0.6	81.7 ± 0.6

**C=CC/C=C/F.CC#CC1=NC1**
C=CC[C@@H]1[C@@H](F)C(C)=C=C2CN21	-7.4 ± 0.8	33.7 ± 0.8

**CC[Si@@](C)(N)[C@H](C)S**
CC[Si@](C)(S)[C@@H](C)N	4.4 ± 0.6	60.0 ± 0.6
C=C[Si](C)(N)CC.S	22.3 ± 0.6	65.0 ± 0.6
C.CC[Si](=N)C(C)S	49.3 ± 0.6	80.1 ± 0.6
CCS.CC[Si](C)=N	50.7 ± 0.6	85.5 ± 0.6
CC[Si](C)(N)CCS	1.2 ± 0.6	88.0 ± 0.6
C/C=[Si](/C)N.CCS	52.2 ± 0.6	94.1 ± 0.6

**CC1(C=O)CN1O**
C/C(=C/O)CN=O	0.5 ± 0.5	16.3 ± 0.5
C/C(CC=O)=N\O	-24.0 ± 0.5	46.0 ± 2.1
C[C@@]12CN1O[C@@H]2O	9.0 ± 0.5	54.9 ± 0.5
CC1(C=O)C=N1.O	-13.1 ± 0.5	70.2 ± 0.6

**CCCC#CN=O**
[O-][N+]#CC1CCC1	-24.7 ± 0.5	51.1 ± 0.5
C=C.C=C=CN=O	17.8 ± 0.5	57.0 ± 0.5
CCC=C=C=NO	-11.3 ± 0.5	57.1 ± 0.5
CC1CC1=C=NO	-5.2 ± 0.5	64.7 ± 0.5
CCCC(=O)C#N	-86.9 ± 0.5	65.3 ± 0.5

**C=CCC1=NC1.[C-]#[N+]CC(C)=N**
CC(=N)/C=N\[C]C(C)CC1=NC1	-4.4 ± 0.8	41.2 ± 0.8

**CCC(O)(F)CF**
CCC(=O)CF.F	10.8 ± 0.5	43.4 ± 0.5
C/C=C(\O)CF.F	19.9 ± 0.5	57.5 ± 0.5
C/C=C(/O)CF.F	22.2 ± 0.5	58.8 ± 0.5
CC/C(O)=C\F.F	24.3 ± 0.5	59.5 ± 0.5
C/C=C(\F)CF.O	23.6 ± 0.5	81.3 ± 0.5
CC/C(F)=C\F.O	26.9 ± 0.5	83.3 ± 0.5
C/C=C(/F)CF.O	26.9 ± 0.5	84.3 ± 0.5
CC.O=C(F)CF	11.1 ± 0.5	87.8 ± 0.5

**CC#C/C(C)=C/CO**
C=CC(=C)C#CC.O	8.8 ± 0.3	64.7 ± 0.3
CC=C=C(C)C1CO1	12.8 ± 0.3	78.6 ± 0.6
C=C=C(C)C#CC.O	22.7 ± 0.3	80.3 ± 0.3
C=CC(C)=C=C(C)O	-4.4 ± 0.3	89.6 ± 0.3

**CCC(S)CSC**
CCC([S-])C[SH+]C	45.5 ± 0.5	46.5 ± 0.5
C/C=C/CSC.S	19.6 ± 0.5	69.7 ± 0.5
CCC=S.CSC	23.0 ± 0.5	78.1 ± 0.5
C.CCC1(S)CS1	15.8 ± 0.5	85.4 ± 2.1
CSCC(C)CS	0.7 ± 0.5	93.0 ± 0.5